Computed reactions, easiest found (gas phase, electronic energies; relative to the pair in contact; products in contact; from a machine-learned potential, ±0.7 kcal/mol)

From C=C[O-].[N-]=[N+]=NC(=O)Cc1ccc(F)cc1
1. O=CC/N=N\N=C(/[O-])Cc1ccc(F)cc1; barrier 4.8 kcal/mol   energy change -23.6 kcal/mol

* * *

From [C-]#N.[N-]=[N+]=NC(=O)CBr
1. N#CC([O-])(CBr)N=[N+]=[N-]; barrier 1.6 kcal/mol   energy change -7.4 kcal/mol
2. N#CCC(=O)N=[N+]=[N-].[Br-]; barrier 4.3 kcal/mol   energy change -41.7 kcal/mol
3. C#N.[N-]=[N+]=N/C([O-])=C/Br; barrier 7.5 kcal/mol   energy change -0.5 kcal/mol
4. N#C[N+](=[N-])/N=C(\[O-])CBr; barrier 24.2 kcal/mol   energy change +22.3 kcal/mol

* * *

From CC(=O)N=[N+]=[N-].CC(=O)[O-]
1. CC(=O)OC(C)=O.[N-]=[N+]=[N-]; barrier 10.2 kcal/mol   energy change -1.8 kcal/mol
2. C=C([O-])N=[N+]=[N-].CC(=O)O; barrier 11.0 kcal/mol   energy change +9.8 kcal/mol
3. CC(=O)O/N=C(\C)[O-].N#N; barrier 36.9 kcal/mol   energy change -19.9 kcal/mol
4. C/N=N\N=C(\C)[O-].O=C=O; barrier 48.6 kcal/mol   energy change -5.6 kcal/mol

* * *

From [C-]#N.[N-]=[N+]=NC(=O)CC1CO1
1. N#CC(=O)CC1CO1.[N-]=[N+]=[N-]; barrier 5.3 kcal/mol   energy change -4.6 kcal/mol
2. N#C[C@]([O-])(C[C@H]1CO1)N=[N+]=[N-]; barrier 5.7 kcal/mol   energy change -2.7 kcal/mol
3. C#N.[N-]=[N+]=N/C([O-])=C\C1CO1; barrier 7.7 kcal/mol   energy change -5.9 kcal/mol
4. C=CCC(=O)N=[N+]=[N-].N#C[O-]; barrier 46.8 kcal/mol   energy change -40.3 kcal/mol
5. N#CO/C(CC1CO1)=N\N=[N-]; barrier 61.7 kcal/mol   energy change +43.9 kcal/mol